Isomers by computed energy, kJ/mol (gas phase, no zero-point energy; best shapes found; from a machine-learned potential, ±3 kJ/mol)

| isomer | energy |
|---|---|
| CCO/N=C(Cl)/C(=C\N)NC | 0 |
| CCON/C(Cl)=C(\C=N)NC | 58 |
| CCONC1(Cl)NC=C1NC | 124 |
| CCON1[C@]2(Cl)NC[C@]12NC | 174 |

| isomer | energy |
|---|---|
| CC(C)(C)P(S)Cl | 0 |
| CP(Cl)C(C)(C)S | 43 |
| CP(S)C(C)(C)Cl | 59 |
| CC(CCl)P(C)S | 75 |

| isomer | energy |
|---|---|
| C[C@]1(O)C[C@@H](S)[C@H](Cl)S1 | 0 |
| CC(=O)C[C@@H](S)[C@@H](S)Cl | 30 |
| C/C(O)=C\[C@@H](S)[C@@H](S)Cl | 82 |
| C=C(O)C[C@@H](S)[C@@H](S)Cl | 90 |
| CC(C)(O)SC(Cl)C=S | 90 |
| CC(O)(CC=S)SCCl | 93 |

| isomer | energy |
|---|---|
| C1=C2CONC2=NC1 | 0 |
| C=C=C1CON=C1N | 36 |
| C=C=C1CONC1=N | 81 |
| CC#CCONC#N | 138 |

| isomer | energy |
|---|---|
| O[C@@H]1N[C@H]2CC=C[C@@H]1C2 | 0 |
| N[C@H]1CC=C[C@@H](C=O)C1 | 24 |
| C=CCC(C=O)CC=N | 103 |
| N[C@H]1C=C[C@H]2[C@@H](O)[C@H]2C1 | 107 |

| isomer | energy |
|---|---|
| O=C(F)C(=O)/C=C/Cl | 0 |
| O=C(F)C1=CC(Cl)O1 | 101 |
| O=C(F)C1(Cl)C=CO1 | 119 |